Computed reactions and their energies (gas phase, no zero-point energy; reactants and products apart; closed-shell steps only; from a machine-learned potential)

C=C1C(C)([CH:2]=[CH2:1])[CH:3]=C[CH2:4]1 → C=C1[C@@]2(C)[C@@H:2]([CH3:1])[C@H:3]2C=[CH:4]1 (rearrangement): broken C4–H5; formed C1–H5, C2–C3; energy change -1.2 ± 0.4 kcal/mol

C[C:3]1([CH:2]=[CH2:1])C=CCC1=[CH2:4] → C[C:3]1=C([CH3:4])CC=C1.[CH:1]#[CH:2] (loss of acetylene): broken C1–H5, C2–C3; formed C4–H5; energy change +31.4 ± 0.4 kcal/mol

CC1([CH:2]=[CH2:1])C=CCC1=[CH2:3] → CC12C=CCC1=[CH:3][CH2:1][CH2:2]2 (rearrangement): broken C3–H4; formed C1–C3, C2–H4; energy change -14.3 ± 0.4 kcal/mol


CO[C:1](CNO)([BH:2][SH:3])[O:4]N → CO[C:1]1(CNO)[BH-:2]([O:4]N)[SH+:3]1 (rearrangement): broken C1–O4; formed C1–S3, B2–O4; energy change +2.4 ± 0.7 kcal/mol


CN/[C:1](F)=C(\F)[O:2][C:3](C)(Cl)[SH:4] → CN[CH:1](F)C(F)=[O:2].C[C:3](Cl)=[S:4] (fragmentation): broken O2–C3, S4–H5; formed C1–H5; energy change -18.7 ± 0.8 kcal/mol

CN/C(F)=C(\F)O[C:1](C)([SH:2])[Cl:3] → CN/C(F)=C(\F)O[C:1](C)=[S:2].[ClH:3] (loss of hydrogen chloride): broken C1–Cl3, S2–H4; formed Cl3–H4; energy change +4.2 ± 0.8 kcal/mol

CN/[C:1](F)=C(\F)[O:2][C:3](S)(Cl)[CH3:4] → CN[CH:1](F)C(F)=[O:2].S[C:3](Cl)=[CH2:4] (fragmentation): broken O2–C3, C4–H5; formed C1–H5; energy change -10.1 ± 0.8 kcal/mol

CN/C(F)=C(\F)[O:1][C:2](C)(Cl)[SH:3] → CN/C(F)=C(\F)[OH:1].C[C:2](Cl)=[S:3] (fragmentation): broken O1–C2, S3–H4; formed O1–H4; energy change +9.2 ± 0.8 kcal/mol


C(C=[CH2:4])=[CH2:3].CN[C:1](C)=[O:2] → CN[C:1]1(C)[O:2][CH2:4]C=C[CH2:3]1 ([4+2] cycloaddition): formed C1–C3, O2–C4; energy change -5.3 ± 0.6 kcal/mol

C=C[CH:4]=[CH2:3].CC(=[O:1])[NH:2]C → C=C[CH:4]([O:1]/C(C)=[N:2]\C)[CH3:3] (addition): broken N2–H5; formed O1–C4, H5–C3; energy change +3.0 ± 0.6 kcal/mol

C=C[CH:3]=[CH2:2].CC(=O)[NH:1]C → C=C[CH2:3][CH2:2][N:1](C)C(C)=O (addition): broken N1–H4; formed N1–C2, H4–C3; energy change -14.3 ± 0.6 kcal/mol

C=C[CH:3]=[CH2:2].CC(=O)[NH:1]C → C=C[CH:3]([N:1](C)C(C)=O)[CH3:2] (addition): broken N1–H4; formed N1–C3, H4–C2; energy change -14.9 ± 0.6 kcal/mol